Calculated reactions, lowest barriers found (gas phase, no zero-point energy; ±5 kJ/mol)

reaction, reaction energy, barrier (kJ/mol)
O=C(CC(F)(F)F)/N=C\Oc1ccccc1>>O=C/N=C(/CC(F)(F)F)Oc1ccccc1,+3,201